Calculated barriers (gas phase, electronic energies; relative to separate molecules; closed-shell steps only)

CC[C@@H](C)N(O)[C@H](C)S
* CCC(C)[NH+](O)C(C)[S-], barrier 135 ± 3 kJ/mol
* CCC(C)/N=C(/C)S.O, barrier 272 ± 3 kJ/mol

---

C=CC(ON)[SiH2]Cl
* C=CC=O.N[SiH2]Cl, barrier 149 ± 2 kJ/mol
* C=CC(N)O[SiH2]Cl, barrier 164 ± 2 kJ/mol
* C/C=C\[SiH2]Cl.N=O, barrier 169 ± 2 kJ/mol
* Cl[SiH2]C1CCNO1, barrier 269 ± 2 kJ/mol

---

O=C=N/C=C\CCl
* C=C/C=N\C(=O)Cl, barrier 147 ± 2 kJ/mol

---

B[C@@H]1C[C@@H]1CF.C1=CCC=CC1
* FC[C@H]1C[C@H]1B[C@H]1CC=CCC1, barrier -8 ± 4 kJ/mol

---

CC1C=C(F)PC1
* C[C@@H]1CP2[C@H]1[C@H]2F, barrier 240 ± 9 kJ/mol
* C[C@@H]1CP2[C@@H]1[C@@H]2F, barrier 243 ± 9 kJ/mol
* C.FC1=PCC=C1, barrier 284 ± 2 kJ/mol
* F[C@@H]1PC[C@H]2C[C@H]21, barrier 351 ± 2 kJ/mol
* CC1C=C=PC1.F, barrier 384 ± 2 kJ/mol
* CC1C[PH]2=C=C12.F, barrier 409 ± 2 kJ/mol

---

C=C1C=C(Br)C1(Cl)SC
* C=C1CC(Br)=C1Cl.C=S, barrier 201 ± 3 kJ/mol
* CSC1=C(Br)C=C1CCl, barrier 229 ± 9 kJ/mol
* CSCC1=CC(Br)=C1Cl, barrier 258 ± 9 kJ/mol

---

NO/C(Cl)=C\O.[SiH3]C/C=C\S
* NO[C@@](Cl)(CO)[C@@H](C=S)C[SiH3], barrier 122 ± 3 kJ/mol
* NO[C@@H](Cl)[C@@H](O)[C@H](S)/C=C/[SiH3], barrier 151 ± 3 kJ/mol

---

C/C=N/C(S)=C/O
* C[C@@H]1N=C(S)[C@H]1O, barrier 153 ± 2 kJ/mol
* CC/N=C(\S)C=O, barrier 180 ± 2 kJ/mol
* C=C/N=C(/S)CO, barrier 293 ± 2 kJ/mol
* C=CN/C(S)=C/O, barrier 311 ± 2 kJ/mol

---

CCC([SiH3])(C=O)CS
* CC/C(=C/O)CS[SiH3], barrier 110 ± 2 kJ/mol
* CC[C@@]1([SiH3])CS[C@H]1O, barrier 194 ± 2 kJ/mol
* C=C.O/C=C(\[SiH3])CS, barrier 245 ± 2 kJ/mol

---

C[C@@H]1C(=O)[C@@H]1Br.O=C1SC2NN12
* CC1=C(O[C@]2(O)S[C@@H]3NN32)[C@@H]1Br, barrier 186 ± 4 kJ/mol

---

CCC(C)=C=CC(=O)O
* C=C.CC#CCC(=O)O, barrier 253 ± 2 kJ/mol
* CC1=C(C=C(O)O)C1C, barrier 264 ± 2 kJ/mol
* C=C(/C=C\C(=O)O)CC, barrier 277 ± 2 kJ/mol
* C=C=C(C)CC.O=C=O, barrier 280 ± 2 kJ/mol
* C/C=C(\C)C1=CC1(O)O, barrier 318 ± 2 kJ/mol

---

C=NOC(C)N.OC1=C(S)C1
* C[C@@H](N)ONC[C@]1(O)CC1=S, barrier 66 ± 3 kJ/mol
* C[C@@H](N)ON(C)[C@]1(O)CC1=S, barrier 110 ± 3 kJ/mol
* C[C@@H](N)ON(C)[C@@]1(S)CC1=O, barrier 173 ± 3 kJ/mol